Calculated reaction energies (gas phase, no zero-point energy; reactants and products apart; closed-shell steps only; ±0.5 kcal/mol)

NCC1(CN)S[NH:3][CH2:2][NH:1]1>>NCC(CN)(S[N:3]=[CH2:2])[NH2:1]
broken N1–C2, N3–H4; formed N1–H4
reaction energy 10.5 kcal/mol

NCC1(CN)S[NH:3][CH2:2][NH:1]1>>NCC(CN)(S[NH2:3])[N:1]=[CH2:2]
broken N1–H4, C2–N3; formed N3–H4
reaction energy 15.9 kcal/mol

NC[C:2]1([CH2:1]N)NCN[S:3]1>>NC[C@@H:2]1NCN[S:3][C@@H:1]1N
broken C1–H4, C2–S3; formed C1–S3, C2–H4
reaction energy 4.6 kcal/mol


CC#C[CH2:1][C:2]1=[C:3](C)CCC1=O>>CC#C[C@H:1]1[C@H:2]2C(=O)CC[C@@:3]12C
broken C1–H4; formed C1–C3, C2–H4
reaction energy 11.8 kcal/mol

CC#CCC1=C(C)[CH2:1]CC1=[O:2]>>CC#CCC1=C([OH:2])C[CH:1]=C1C
broken C1–H3; formed O2–H3
reaction energy 16.3 kcal/mol


CNC1=C(C)[CH2:1][O:2][CH2:3][O:4]1>>CNC(C(C)=[CH2:1])=[O:4].[O:2]=[CH2:3]
broken C1–O2, C3–O4
reaction energy 0.6 kcal/mol

CC1=[C:2]([NH:1]C)[O:3]COC1>>CC(COC[OH:3])=[C:2]=[N:1]C
broken N1–H4, C2–O3; formed O3–H4
reaction energy 18.8 kcal/mol


C[CH:1]1C(=[S:3])S[S:2]1>>C[CH:1]1C(=S=[S:2])[S:3]1
broken C1–S2; formed C1–S3
reaction energy 21.0 kcal/mol

CC1S[S:1][C:2]1=[S:3]>>CC1S[S:1][S:3][C:2]1
broken S1–C2; formed S1–S3
reaction energy 25.0 kcal/mol

CC1[S:1][S:2][C:3]1=[S:4]>>CC1[S:1][C:3]12[S:2][S:4]2
broken S1–S2; formed S1–C3, S2–S4
reaction energy 16.1 kcal/mol

C[CH:1]1[S:2][S:3][C:4]1=S>>C[CH:1]=[S:2].S=[C:4]=[S:3]
broken C1–C4, S2–S3
reaction energy 6.2 kcal/mol

C[CH:1]1C(=[S:4])[S:3][S:2]1>>C[C:1](C(=[S:3])[SH:4])=[S:2]
broken C1–H5, S2–S3; formed S4–H5
reaction energy 7.4 kcal/mol


CN1N=C[CH:2]([F:3])[CH2:1]1>>Cn1nc[cH:2][cH:1]1.[FH:3]
broken C1–H4, C2–F3; formed F3–H4
reaction energy -17.7 kcal/mol

FC1C=[N:3][N:2]([CH3:1])C1>>FC(C=[NH:3])C[N:2]=[CH2:1]
broken C1–H4, N2–N3; formed N3–H4
reaction energy -0.3 kcal/mol

CN1CC(F)[CH:1]=[N:2]1>>CN1CC(F)[C:1][NH:2]1
broken C1–H3; formed N2–H3
reaction energy 39.6 kcal/mol

C[N:1]1N=[CH:4][CH:3](F)[CH2:2]1>>C/[N:1]=N/[CH2:4][C:3](F)=[CH2:2]
broken N1–C2, C3–H5; formed C4–H5
reaction energy 16.8 kcal/mol


C[C:1]1(O)C=N[O:2]1>>C/[C:1](O)=C\N=[O:2]
broken C1–O2
reaction energy -0.8 kcal/mol

C[C:1]1(O)[CH:2]=[N:3][O:4]1>>C[C:1](O)=[O:4].[CH:2]#[N:3]
broken C1–C2, N3–O4
reaction energy -55.0 kcal/mol

C[C:1]1([OH:2])C=N[O:3]1>>C[C:1](/C=N\[OH:3])=[O:2]
broken C1–O3, O2–H4; formed O3–H4
reaction energy -16.9 kcal/mol

C[C:1]1([OH:2])[CH:3]=N[O:4]1>>C[C:1](=[O:2])[CH2:3]N=[O:4]
broken C1–O4, O2–H5; formed C3–H5
reaction energy -0.2 kcal/mol


C[C:2](C)(C=[CH2:1])[N:3]=[CH2:4]>>C[C:2](C)=C[CH3:1].[N:3]#[CH:4]
broken C2–N3, C4–H5; formed C1–H5
reaction energy -0.7 kcal/mol

CC(C)([CH:2]=[CH2:1])[N:3]=[CH2:4]>>CC1(C)[CH:2]2[CH2:1][CH2:4][N:3]12
formed C1–C4, C2–N3
reaction energy 15.1 kcal/mol

C[C:3](C)(N=[CH2:4])[CH:2]=[CH2:1]>>C[C:3](C)=N[CH3:4].[CH:1]#[CH:2]
broken C1–H5, C2–C3; formed C4–H5
reaction energy 34.6 kcal/mol

CC(C)(N=[CH2:3])[CH:2]=[CH2:1]>>CC1(C)N=[CH:3][CH:2]1[CH3:1]
broken C3–H4; formed C1–H4, C2–C3
reaction energy -3.0 kcal/mol


N#CC(C(Cl)=C1[CH2:2][CH2:3]1)=[O:1]>>N#CC1=C(Cl)C(=[CH2:2])[CH2:3][O:1]1
broken C2–C3; formed O1–C3
reaction energy -18.7 kcal/mol

N#CC(C(Cl)=C1C[CH2:2]1)=[O:1]>>N#C/C(=C(\Cl)C1=[CH:2]C1)[OH:1]
broken C2–H3; formed O1–H3
reaction energy 21.9 kcal/mol

N#CC(=O)C(Cl)=[C:1]1[CH2:2][CH2:3]1>>N#CC(=O)/C(Cl)=[CH:1]/[CH:3]=[CH2:2]
broken C1–C2, C3–H4; formed C1–H4
reaction energy -19.3 kcal/mol


CN[SH:1].COC[C:2]#[N:3]>>CN[S:1][C:2](COC)=[NH:3]
broken S1–H4; formed S1–C2, H4–N3
reaction energy -15.3 kcal/mol

COC[C:2]#[N:3].C[NH:1]S>>COC[C:2]([N:1](C)S)=[NH:3]
broken N1–H4; formed N1–C2, H4–N3
reaction energy -12.2 kcal/mol


C[NH:1][CH:2]1C[O:3]1>>C/[N:1]=[CH:2]/C[OH:3]
broken N1–H4, C2–O3; formed O3–H4
reaction energy -16.6 kcal/mol

CN[CH:1]1[CH2:2][O:3]1>>CN[CH2:1][CH:2]=[O:3]
broken C1–O3, C2–H4; formed C1–H4
reaction energy -16.9 kcal/mol

CN[CH:1]1[CH2:2][O:3]1>>CN[C:1]([CH3:2])=[O:3]
broken C1–H4, C2–O3; formed C2–H4
reaction energy -44.1 kcal/mol

CN[CH:1]1[CH2:2][O:3]1>>CN/[CH:1]=[CH:2]/[OH:3]
broken C1–O3, C2–H4; formed O3–H4
reaction energy -9.3 kcal/mol


COS[CH3:1].O[C:3](CF)=[O:2]>>COS[CH2:1][C:3](O)(CF)[OH:2]
broken C1–H4; formed C1–C3, H4–O2
reaction energy -3.6 kcal/mol

COS[CH3:1].O=[C:2](CF)[OH:3]>>COS[CH2:1][C:2](=O)CF.[OH2:3]
broken C1–H4, C2–O3; formed C1–C2, H4–O3
reaction energy 7.4 kcal/mol

CSO[CH3:1].O=[C:2](CF)[OH:3]>>CSO[CH2:1][C:2](=O)CF.[OH2:3]
broken C1–H4, C2–O3; formed C1–C2, H4–O3
reaction energy 8.8 kcal/mol


C=CC1=C(C)[C:1](C)(Br)[CH2:2]1>>C=CC(/C(C)=[C:1](\C)Br)=[CH2:2]
broken C1–C2
reaction energy 0.5 kcal/mol

C=CC1=C(C)[C:1](C)([Br:2])[CH2:3]1>>C=CC1=[CH:3][C:1](C)=C1C.[BrH:2]
broken C1–Br2, C3–H4; formed Br2–H4
reaction energy 54.4 kcal/mol

CC1(Br)CC(C=[CH2:1])=[C:2]1C>>C[C@@]1(Br)CC2=C[CH2:1][C@:2]21C
formed C1–C2
reaction energy 36.0 kcal/mol

CC1(Br)[C:2](C)=C(C=[CH2:1])[CH2:3]1>>C[C@]1(Br)[C@:2]2(C)/C(=C/[CH3:1])[C@H:3]12
broken C3–H4; formed C1–H4, C2–C3
reaction energy 30.2 kcal/mol